Isomers by computed energy, kcal/mol (electronic energies, gas phase; best shapes found; from a machine-learned potential)

isomer,energy
C[C@]1(Cl)/C(=N\O)O[C@H]1N,0.0
C=C(Cl)C(N)O/C=N/O,5.0 ± 0.6
C=C(Cl)C(N)O/C=N\O,7.5 ± 0.6
C[C@@]1(Cl)[C@H](N)O[C@H]1N=O,19.0 ± 0.6
C[C@](Cl)(C=[N+]=O)[C@H](N)[O-],58.1 ± 2.1

---

isomer,energy
CC[C@H](N)C[C@](C)(Cl)C=O,0.0
C=C(C[C@@H](N)CC)[C@H](O)Cl,12.4 ± 0.7
CC[C@H](N)C[C@@]1(C)O[C@@H]1Cl,20.6 ± 0.7

---

isomer,energy
NC1CC=CCSC1,0.0
C[C@@H]1CC[C@@H](C=S)N1,2.2 ± 0.6
C=CCCC(N)C=S,17.2 ± 0.6
C=CC[CH-]C([NH3+])C=S,79.3 ± 0.6

---

isomer,energy
C=C(Cl)C1(O)OCCC1=O,0.0
C=C(Cl)C(=O)C(=O)CCO,4.5 ± 0.7
C=C(Cl)C1(O)OCC=C1O,7.8 ± 0.7
C[C@@]1(Cl)O[C@@]12OCCC2=O,9.4 ± 0.7
C/C(Cl)=C(/O)OCC=C=O,16.8 ± 0.7

---

isomer,energy
CC1=NOC=C(C=O)C1C,0.0
CC1=NOCC(C=O)=C1C,5.9 ± 0.7
CC1=NOCC2=COC21C,41.3 ± 0.7
C#CCO/N=C(/C)C(C)=O,42.6 ± 0.7
C=C1NOCC2=COC12C,50.9 ± 0.7
C=C=CO/C(C)=C(\C)N=O,61.1 ± 0.8

---

isomer,energy
O=C=CNCN=C=O,0.0
C=N/C=C1\NC(=O)O1,6.9 ± 0.6
O=C1OC2=CNCN12,17.1 ± 0.6

---

isomer,energy
c1cc2c(s1)OCC2,0.0
C#CC1CCOC1=S,30.1 ± 0.6
C#CC1=C(S)OCC1,36.0 ± 0.6
S=C1C=C=CCCO1,44.6 ± 0.6
C#CC(C=S)CC=O,44.6 ± 0.6
C1=CSC2OCCC=12,64.9 ± 0.6
C1=C2[C@@H]3CCO[C@]23S1,85.5 ± 0.6

---

isomer,energy
CC1=C(F)NCCN1C,0.0
C=CN(C)/C(C)=C(\N)F,7.5 ± 0.6
CC1=C(F)N[CH-]C[NH+]1C,66.1 ± 0.6

---

isomer,energy
CP[C@@]1(C)CCS[C@H]1S,0.0
CPC(C)CCSC=S,13.4 ± 0.6
CPC(C)(C=S)CCS,16.9 ± 0.6

---

isomer,energy
C=C/C(C)=N/C(O)C=C,0.0
CC1=NCC1C/C=C/O,3.2 ± 0.6
C=C1[C@@H]2CN1[C@@H](O)[C@@H]2C,8.8 ± 0.6
C=CC(O)N1CC=C1C,15.9 ± 0.6